Calculated start, saddle point and product (electronic energies, gas phase; machine-learned potential, ±4 kJ/mol)

NC1=C2NC2CCS1 → N=C1SCCC=C1N

16
reactant, positions in Å
N 0.9 -2.4 0.9
C 0.7 -1.3 0.1
C -0.4 -1.0 -0.6
N -1.8 -0.6 -0.2
C -0.9 0.3 -1.0
C -0.3 1.6 -0.4
C 0.9 1.3 0.5
S 2.0 -0.1 -0.1
H 1.5 -2.2 1.6
H 0.0 -2.9 1.1
H -2.5 -1.0 -0.8
H -1.2 0.4 -2.1
H 0.1 2.2 -1.3
H -1.1 2.2 0.1
H 0.5 1.0 1.5
H 1.5 2.1 0.6

16
transition state, 84 kJ/mol above the reactant
N 0.8 -2.4 0.8
C 0.6 -1.2 0.1
C -0.6 -0.8 -0.4
N -1.9 -1.3 -0.1
C -0.8 0.4 -1.0
C -0.2 1.7 -0.5
C 0.9 1.4 0.5
S 1.9 -0.0 0.1
H 1.5 -2.3 1.5
H 0.0 -2.9 1.0
H -2.3 -1.8 -0.9
H -1.6 0.5 -1.7
H 0.2 2.2 -1.4
H -0.9 2.4 -0.1
H 0.4 1.2 1.5
H 1.6 2.3 0.6

16
product, -199 kJ/mol relative to the reactant
N 0.9 -2.4 0.6
C 0.7 -1.2 0.4
C -0.7 -0.8 -0.1
N -1.6 -1.8 -0.1
C -0.9 0.5 -0.6
C 0.0 1.6 -0.6
C 1.0 1.6 0.6
S 1.9 0.0 0.6
H 1.8 -2.6 0.9
H -1.2 -2.7 -0.0
H -2.4 -1.7 -0.7
H -1.9 0.6 -1.0
H 0.6 1.7 -1.5
H -0.6 2.6 -0.5
H 0.4 1.6 1.5
H 1.7 2.4 0.6

Bond lengths, start to saddle to product (Å; atoms in order): N1–H10 1.01, 1.01, 2.17; N4–C5 1.53, 2.18, 2.41; N4–H10 3.20, 2.72, 1.01


C=CO/C(CC)=C(/C)C(=O)F → C=CO/C(F)=C(/C)C(=O)CC ([1,5] shift of a group)

22
reactant, positions in Å
C -2.1 2.6 -0.9
C -1.2 1.7 -0.4
O -1.1 0.4 -0.8
C -0.1 -0.4 -0.4
C -0.6 -1.7 0.0
C -1.3 -1.7 1.4
C 1.2 0.0 -0.3
C 2.3 -0.9 0.4
C 1.7 1.2 -0.9
O 1.2 1.9 -1.7
F 3.0 1.5 -0.5
H -2.2 3.6 -0.5
H -2.7 2.2 -1.7
H -0.5 2.0 0.4
H 0.2 -2.5 -0.0
H -1.4 -2.0 -0.7
H -2.0 -0.9 1.4
H -1.7 -2.6 1.6
H -0.5 -1.5 2.2
H 1.8 -1.7 0.9
H 3.0 -1.2 -0.3
H 2.8 -0.3 1.1

22
transition state, 202 kJ/mol above the reactant
C -1.7 2.8 -1.1
C -0.8 2.0 -0.6
O -1.0 0.3 -0.9
C -0.2 -0.5 -0.4
C -0.7 -1.8 0.0
C -1.3 -1.7 1.4
C 1.2 -0.0 -0.2
C 2.2 -0.9 0.5
C 1.5 1.2 -0.8
O 0.7 2.0 -1.3
F 2.7 1.6 -0.8
H -2.3 3.4 -0.4
H -1.9 2.8 -2.1
H -0.6 1.9 0.5
H 0.1 -2.5 -0.0
H -1.4 -2.1 -0.7
H -2.1 -1.0 1.4
H -1.7 -2.7 1.7
H -0.5 -1.4 2.2
H 1.8 -1.5 1.3
H 2.7 -1.6 -0.2
H 3.0 -0.2 0.9

22
product, 53 kJ/mol relative to the reactant
C -1.5 3.2 -1.0
C -0.7 2.3 -0.5
O -1.1 -0.2 -1.4
C -0.3 -0.7 -0.6
C -0.7 -2.0 0.1
C -1.1 -1.6 1.6
C 1.0 -0.2 -0.4
C 2.1 -1.0 0.2
C 1.3 1.1 -0.7
O 0.6 2.1 -1.1
F 2.6 1.5 -0.7
H -2.4 3.4 -0.4
H -1.3 3.7 -1.9
H -0.8 1.8 0.4
H 0.1 -2.7 0.1
H -1.5 -2.4 -0.4
H -2.0 -0.9 1.5
H -1.4 -2.5 2.1
H -0.3 -1.1 2.1
H 1.8 -1.4 1.2
H 2.3 -1.9 -0.4
H 3.0 -0.5 0.4

Bond lengths, start to saddle to product (Å; atoms in order): C2–O3 1.38, 1.71, 2.71; C2–O10 2.71, 1.66, 1.38


FC(F)(F)OC=C=Cc1ccccc1 → FC(F)(F)OC=C=C[C@@]12C=C[C@H]3[C@@H]1[C@H]32

21
reactant, positions in Å
C 1.6 1.8 0.6
C 1.1 0.7 0.8
C 0.6 -0.5 1.1
O 0.9 3.0 1.0
C 1.6 4.1 0.9
F 0.8 5.1 1.3
F 2.7 4.1 1.6
F 2.0 4.4 -0.4
C -0.3 -1.3 0.2
C -0.7 -0.7 -1.0
C -1.6 -1.5 -1.9
C -2.0 -2.7 -1.5
C -1.6 -3.3 -0.3
C -0.7 -2.6 0.5
H 2.5 2.0 0.1
H 0.9 -1.0 2.0
H -0.4 0.2 -1.3
H -1.9 -1.0 -2.8
H -2.7 -3.3 -2.1
H -1.9 -4.3 0.0
H -0.4 -3.0 1.5

21
transition state, 456 kJ/mol above the reactant
C 0.5 2.2 0.2
C 1.0 0.9 0.3
C 1.3 -0.3 0.4
O -0.3 2.7 1.3
C 0.2 3.8 1.8
F -0.7 4.2 2.7
F 1.3 3.7 2.4
F 0.4 4.8 0.9
C 0.4 -1.4 -0.1
C 0.4 -1.8 -1.5
C -0.7 -1.2 -2.1
C -1.2 -2.5 -1.5
C -1.3 -2.8 -0.1
C -0.5 -2.1 0.7
H 0.7 2.8 -0.6
H 2.3 -0.6 0.8
H 1.2 -2.3 -2.0
H -0.8 -1.0 -3.1
H -1.6 -3.1 -2.2
H -2.0 -3.6 0.2
H -0.6 -1.9 1.8

21
product, 321 kJ/mol relative to the reactant
C 1.0 2.0 -0.0
C 0.9 0.8 0.5
C 0.8 -0.4 0.9
O 0.1 3.0 0.5
C 0.6 4.3 0.4
F -0.3 5.1 0.9
F 1.8 4.4 1.0
F 0.9 4.6 -0.9
C -0.1 -1.5 0.3
C 0.1 -1.9 -1.1
C -1.1 -1.1 -0.8
C -1.3 -2.6 -1.1
C -1.3 -3.3 0.2
C -0.6 -2.6 1.1
H 1.6 2.3 -0.8
H 1.5 -0.8 1.7
H 0.9 -1.8 -1.9
H -1.5 -0.2 -1.1
H -1.8 -2.9 -2.0
H -1.9 -4.2 0.4
H -0.4 -2.8 2.1

Changing bonds at start, saddle and product (Å; atoms numbered as listed): C9–C11 2.41, 2.34, 1.52; C10–C12 2.41, 1.70, 1.52